Easiest reactions found, calculated (electronic energies, gas phase; relative to separate molecules; machine-learned potential, ±0.8 kcal/mol)

reactant: C=CCC(=O)O.CNC
product: C=CCC(O)(O)N(C)C
barrier: 32.9 kcal/mol
reaction energy: -0.2 kcal/mol

* * *

reactant: C=Cc1ccc(F)cc1.CNC
product: CC(c1ccc(F)cc1)N(C)C
barrier: 47.7 kcal/mol
reaction energy: -20.0 kcal/mol

reactant: C=Cc1ccc(F)cc1.CNC
product: C/C=C1\C=CC(F)=CC1N(C)C
barrier: 72.4 kcal/mol
reaction energy: 10.3 kcal/mol